Easiest reactions found, calculated (gas phase, electronic energies; reactants and products apart; closed-shell steps only; from a machine-learned potential)

Start: CC1=C(F)CC1[SiH3]
- C=C(F)/C(C)=C\[SiH3]: barrier 1.46 ± 0.02 eV, energy change -0.38 ± 0.02 eV  (ring opening)
- CC1=C(F)C=C1.[SiH4]: barrier 3.75 ± 0.02 eV, energy change +2.97 ± 0.02 eV


Start: CCC(=O)C(C)(CC)CN
- C=N.CC/C(C)=C(\O)CC: barrier 2.03 ± 0.03 eV, energy change +1.47 ± 0.03 eV
- C=C(CC)CN.CCC=O: barrier 3.69 ± 0.03 eV, energy change +1.28 ± 0.03 eV
- CCNCC(C)(C=O)CC: barrier 5.00 ± 0.09 eV, energy change +0.53 ± 0.03 eV


Start: CCC(CC)(SC)[C@H]1C[C@H]1C
- C=C(C)CC(CC)(CC)SC: barrier 2.88 ± 0.04 eV, energy change -0.34 ± 0.03 eV


Start: COP1OC(SN)CC1(C)C
- COP([O-])C(C)(C)C/C=[S+]/N: barrier 2.24 ± 0.09 eV, energy change +2.05 ± 0.09 eV  (ring opening)


Start: CC#CN(N)C1=CC1
- C=C1C=C(C)[C]N1N: barrier 1.81 ± 0.03 eV, energy change -2.18 ± 0.02 eV  ([1,5] shift of a group)
- C/C=[C-]/[N+](N)=C1C=C1: barrier 2.38 ± 0.02 eV, energy change +1.30 ± 0.02 eV  ([1,5] hydrogen shift)
- C=C=C=NC1=CC1.N: barrier 2.83 ± 0.02 eV, energy change -0.07 ± 0.02 eV  (loss of ammonia)


Start: C/N=c1\[nH]onc1C.CNC1C=C1N
- C=N[C@]1([C@H]2[C@H](N)[C@H]2NC)NON=C1C: barrier 1.32 ± 0.04 eV, energy change -1.37 ± 0.04 eV  (addition)